Loss of methanethiol: 6 computed examples (gas phase, no zero-point energy; products apart; closed-shell steps only)

(barrier, reaction energy; kJ/mol)
CSC(C)(O)C[SiH3]>>CC(=O)C[SiH3].CS  191 ± 2  41 ± 2
CSC(C)(C)CC(N)Cl>>CC(C)=CC(N)Cl.CS  292 ± 3  94 ± 3
CC[C@H]1C[C@@H](CS)N1>>CCC1CC=N1.CS  373 ± 3  93 ± 2
CP/C=C(/Cl)NSC>>C/P=C/C(=N)Cl.CS  201 ± 9  23 ± 2
CC[C@](CO)(SC)[C@H](F)Cl>>CC/C(=C/O)C(F)Cl.CS  311 ± 9  77 ± 3
C=C(C)C(N)(NC)SC>>C=C(C)/C(N)=N/C.CS  117 ± 3  20 ± 3